Calculated reaction energies (gas phase, no zero-point energy; products apart; machine-learned potential, ±4 kJ/mol)

reactant: CC(=O)OCOC([CH2:1]P(O)(=[O:3])[OH:4])=[O:2]
product: CC(=O)OCO/C(=[CH:1]/P(O)([OH:3])=[O:4])[OH:2]
bonds: broken C1–H5, O4–H6; formed O2–H6, O3–H5
reaction energy: 56 kJ/mol

reactant: CC(=O)OCOC(=O)[CH2:1]P(O)(O)=[O:2]
product: CC(=O)OCOC(=O)[CH:1]=P(O)(O)[OH:2]
bonds: broken C1–H3; formed O2–H3
reaction energy: 121 kJ/mol

reactant: CC(=O)OCOC(=O)[CH2:1]P(=O)(O)[OH:2]
product: CC(=O)OCO/C([O-])=[CH:1]\P(=O)(O)[OH2+:2]
bonds: broken C1–H3; formed O2–H3
reaction energy: 204 kJ/mol

reactant: CC(=O)OC[O:3][C:2](=O)[CH2:1]P(=O)(O)O
product: CC(=O)OC[OH:3].O=P(O)(O)[CH:1]=[C:2]=O
bonds: broken C1–H4, C2–O3; formed O3–H4
reaction energy: 131 kJ/mol

reactant: CC(=O)O[CH2:4][O:3][C:1](CP(=O)(O)O)=[O:2]
product: CC(=O)O[CH:4]=[O:3].O=P(O)(O)C[C:1][OH:2]
bonds: broken C1–O3, C4–H5; formed O2–H5
reaction energy: 322 kJ/mol